Loss of formaldehyde, calculated (gas phase, no zero-point energy; products apart; closed-shell steps only)

barrier, reaction energy in eV
COOC(=O)CF | C=O.O=C(O)CF | 1.58 ± 0.02 | -2.21 ± 0.02
COOC(=O)CC(=O)OC | C=O.COC(=O)CC(=O)O | 1.61 ± 0.02 | -2.18 ± 0.02
COOC(=O)CN(C)C | C=O.CN(C)CC(=O)O | 1.61 ± 0.03 | -2.24 ± 0.03
CN(CCl)COO | C=O.CN(O)CCl | 1.81 ± 0.09 | -0.40 ± 0.02
C=C1CCP(C)C1OC | C=O.CC1=CP(C)CC1 | 2.05 ± 0.03 | 0.17 ± 0.03
CC(C)C(N)(C=O)/N=C/O | C=O.CC(C)=C(N)/N=C/O | 2.88 ± 0.03 | 1.12 ± 0.03
COOC(=O)CCO | C=O.COOC(C)=O | 4.14 ± 0.02 | 0.87 ± 0.01